Computed barriers and reaction energies (electronic energies, gas phase; products apart; machine-learned potential)

O=C1O[C:3](F)(C=[S:4])[O:2]C1=[CH2:1] → O=C1O[C:3](F)=C[S:4][CH2:1]C1=[O:2] ([3,3] sigmatropic shift): broken O2–C3; formed C1–S4; Ea = 34.3 ± 0.7 kcal/mol; ΔE +2.2 ± 0.7 kcal/mol

C=C1O[C:1](C=S)([F:2])[O:3][C:4]1=O → C=C(O[C:1](C=S)=[O:3])[C:4](=O)[F:2] (rearrangement): broken C1–F2, O3–C4; formed F2–C4; Ea = 50.3 ± 0.8 kcal/mol; ΔE +1.1 ± 0.7 kcal/mol

C=C1O[C:1](F)(C=[S:2])[O:3]C1=[O:4] → C=C1O[C:1](F)=C[S:2][O:4]C1=[O:3] ([3,3] sigmatropic shift): broken C1–O3; formed S2–O4; Ea = 53.8 ± 0.8 kcal/mol; ΔE +26.3 ± 0.7 kcal/mol

C=C1O[C:1]([F:2])([CH:3]=S)OC1=O → C=c1o[c:1](=[C:3]=S)oc1=O.[FH:2] (loss of hydrogen fluoride): broken C1–F2, C3–H4; formed F2–H4; Ea = 67.9 ± 0.7 kcal/mol; ΔE +33.2 ± 0.7 kcal/mol

O=[C:5]1C(=[CH2:1])O[C:2](C=S)([F:3])[O:4]1 → O=[C:5]=C(O[C:2](C=S)=[O:4])[CH2:1][F:3] (rearrangement): broken C2–F3, O4–C5; formed C1–F3; Ea = 71.7 ± 0.7 kcal/mol; ΔE +24.9 ± 0.7 kcal/mol

C=C1O[C:1](F)([CH:2]=S)[O:3][C:4]1=O → C=C(O[C:1](F)=[O:3])[C:4](=O)[CH:2]=S (rearrangement): broken C1–C2, O3–C4; formed C2–C4; Ea = 78.6 ± 2.1 kcal/mol; ΔE +6.6 ± 0.7 kcal/mol